Computed reactions, easiest found (electronic energies, gas phase; products apart)

CNO/C(C)=C(\C)CCl

| product | barrier (kcal/mol) | reaction energy (kcal/mol) |
|---|---|---|
| CNC(C)(CCl)C(C)=O | 28.8 ± 2.1 | -47.1 ± 0.7 |
| C=C(C)C(=C)ONC.Cl | 30.6 ± 0.6 | +14.9 ± 0.6 |